Calculated reaction path (gas phase, electronic energies; ±0.6 kcal/mol)

CC1=C=CCNC1(F)Br → Br.CC1=C=CCN=C1F (loss of hydrogen bromide)

Start (Å)
C 1.777 0.975 1.129
C 0.717 0.690 0.122
C -0.448 1.298 -0.066
C -1.638 0.808 -0.382
C -1.788 -0.677 -0.117
N -0.473 -1.315 0.026
C 0.660 -0.673 -0.528
F 1.747 -1.430 -0.236
Br 0.639 -0.583 -2.534
H 1.541 1.890 1.664
H 2.751 1.085 0.651
H 1.851 0.150 1.837
H -2.381 1.310 -0.981
H -2.391 -0.926 0.756
H -2.297 -1.066 -1.005
H -0.496 -2.293 -0.227

Saddle point (Å), 19.5 kcal/mol above the start
C 1.794 1.051 1.321
C 0.696 0.627 0.400
C -0.436 1.239 0.050
C -1.503 0.740 -0.583
C -1.788 -0.673 -0.175
N -0.477 -1.391 -0.137
C 0.648 -0.749 -0.083
F 1.730 -1.461 -0.171
Br -0.069 -0.548 -2.996
H 1.530 1.999 1.782
H 2.724 1.179 0.770
H 1.968 0.310 2.101
H -1.969 1.186 -1.446
H -2.266 -0.803 0.796
H -2.369 -1.162 -0.951
H -0.444 -2.304 -0.573

Product (Å), 4.6 kcal/mol from the start
C 1.613 0.809 1.842
C 0.744 0.822 0.627
C -0.335 1.560 0.363
C -1.404 1.245 -0.366
C -1.556 -0.246 -0.551
N -0.242 -0.884 -0.775
C 0.790 -0.321 -0.317
F 1.975 -0.891 -0.517
Br -0.792 -3.542 -2.658
H 1.287 1.571 2.544
H 2.653 0.994 1.576
H 1.571 -0.168 2.327
H -1.946 1.937 -0.995
H -2.039 -0.782 0.268
H -2.148 -0.430 -1.447
H -0.402 -2.430 -1.818

Changing bonds at start, saddle and product (Å; atoms numbered as listed): N6-H16 1.01, 1.01, 1.87; C7-Br9 2.01, 3.01, 4.29; Br9-H16 3.09, 3.02, 1.45